Isomers by computed energy, kcal/mol (gas phase, no zero-point energy; best shapes found; machine-learned potential)

CC#CC(=O)CCO < CC=C=C(O)CC=O < CC1=C=C(O)CCO1 < CC#CC1(O)CCO1 < C=C=C=C(O)CCO
0.0, 5.0 ± 0.3, 15.6 ± 0.3, 17.6 ± 0.3, 19.3 ± 0.3

C=CNC(=O)C(C)(C)CN < C/C=N/C(OC)=C(/C)CN < C=CN/C(OC)=C(/C)CN
0.0, 35.6 ± 0.7, 39.0 ± 0.7

C=C(OCO[PH](C)=S)C(C)=N < C=C1OCOC1(C)NSPC < C=C1OCONC1(C)SPC < CPS[C@]1(C)N2OCO[C@@]21C
0.0, 28.1 ± 0.8, 55.4 ± 0.8, 67.0 ± 0.8

CC[C@H]1S[C@H]1C#N < CC/C=C(/S)C#N < CCC(C#N)C=S < C/C=C/C(S)C#N < C/C=C\SC=C=N < C/C=C/SC=C=N
0.0, 1.2 ± 0.5, 3.0 ± 0.5, 4.2 ± 0.5, 28.7 ± 0.5, 28.8 ± 0.5

CNCCCOC=O < CNC1CCOCO1 < C/N=C/CCOCO < C=NCCCOCO < CN1CCCOCO1 < C=CCN(C)OCO
0.0, 10.0 ± 0.6, 17.2 ± 0.6, 20.1 ± 0.6, 42.5 ± 0.6, 52.4 ± 0.6

CB1C=C(O)C(=N)C(F)O1 < CB1CC(=O)C(=N)C(F)O1 < CB(F)CC(=O)C(=N)C=O < CB(C=C=O)OC(F)C=N < CB1C=C([O-])C(=[NH2+])C(F)O1 < CBCC(=O)C(=N)C(=O)F
0.0, 1.6 ± 0.7, 8.5 ± 0.7, 14.9 ± 0.7, 16.6 ± 0.8, 46.2 ± 0.7

COC(C)(O)N1CC1 < COC1(C)CCN1O < CCC(C)(N=O)OC < COC1(C)CC[NH+]1[O-]
0.0, 25.4 ± 0.6, 27.2 ± 0.6, 44.4 ± 0.6

NOC1CSC1=O < O=C1NOC1CS < OC1=NOC1CS < NOC(=C=O)CS < OC1=C(CS)ON1 < [O-]C1=N[OH+]C1CS
0.0, 7.0 ± 0.5, 14.8 ± 0.5, 28.0 ± 0.5, 33.4 ± 0.5, 35.4 ± 0.5

O=C1CPC1=O < O=C1PC=C1O < O=C=CPC=O < O=C1P2CC12O < O=C=C(O)C=P < OC1=CP=C1O < O=C1C=[PH]=C1O
0.0, 3.6 ± 0.4, 4.3 ± 0.4, 9.1 ± 0.4, 20.4 ± 0.4, 35.4 ± 0.4, 35.7 ± 0.4

C[Si@H]1CBC[C@H](N)O1 < C[C@@H]1[NH2+][BH-]=C[Si@H](C)O1 < C[SiH]1C[BH2-]CC(=[NH2+])O1
0.0, 5.3 ± 0.6, 8.4 ± 0.6